Calculated reactions (gas phase, no zero-point energy; reactants and products apart; closed-shell steps only; machine-learned potential)

CC(=[O:3])[OH:4].CP(C)CN=[C:1]=[NH:2]>>CC([O:3]/[C:1](=N\CP(C)C)[NH2:2])=[O:4]
broken O4-H5; formed C1-O3, N2-H5
barrier 10.6 ± 0.8 kcal/mol   ΔE = -17.0 ± 0.8 kcal/mol

CP(C)[CH2:1]N=[C:2]=N.C[C:3](O)=[O:4]>>CP(C)/[CH:1]=N\[C:2](=N)[C:3](C)(O)[OH:4]
broken C1-H5; formed C2-C3, H5-O4
barrier 55.5 ± 0.8 kcal/mol   ΔE = 1.8 ± 0.8 kcal/mol

CC[CH:1]([Cl:2])[CH2:3]/C=N\N>>CC/[CH:1]=[CH:3]/C=N\N.[ClH:2]
broken C1-Cl2, C3-H4; formed Cl2-H4
barrier 56.1 ± 0.6 kcal/mol   ΔE = 16.5 ± 0.6 kcal/mol

C[CH2:1][CH:2](C/C=N\N)[Cl:3]>>C/[CH:1]=[CH:2]\C/C=N\N.[ClH:3]
broken C1-H4, C2-Cl3; formed Cl3-H4
barrier 57.3 ± 0.6 kcal/mol   ΔE = 19.7 ± 0.6 kcal/mol

CCC(Cl)C/C=[N:1]\[NH2:2]>>CCC(Cl)C/C=[NH+:1]\[NH-:2]
broken N2-H3; formed N1-H3
barrier 68.3 ± 0.6 kcal/mol   ΔE = 19.9 ± 0.6 kcal/mol

CC[CH:1](Cl)[CH2:2]/C=N\[NH2:3]>>C(N=[NH:3])=[CH2:2].CC[CH2:1]Cl
broken C1-C2, N3-H4; formed C1-H4
barrier 70.4 ± 2.1 kcal/mol   ΔE = 28.3 ± 0.6 kcal/mol

CCC(Cl)C/[CH:1]=[N:2]\N>>CCC(Cl)C[C:1][NH:2]N
broken C1-H3; formed N2-H3
barrier 81.8 ± 0.6 kcal/mol   ΔE = 40.6 ± 0.6 kcal/mol

CCC(Cl)[CH2:1]/[CH:2]=N\[NH2:3]>>CCC(Cl)[CH3:1].[N+](#[CH:2])[NH-:3]
broken C1-C2, N3-H4; formed C1-H4
barrier 86.6 ± 0.6 kcal/mol   ΔE = 44.9 ± 0.6 kcal/mol

CCC1OPOC(=[S:2])[NH:1]1>>CCC1OPOC([SH:2])=[N:1]1
broken N1-H3; formed S2-H3
barrier 34.3 ± 0.6 kcal/mol   ΔE = 4.9 ± 0.6 kcal/mol

CC[CH:1]1[NH:2]C(=S)OP[O:3]1>>CC/[CH:1]=[N:2]/C(=S)OP[OH:3]
broken C1-O3, N2-H4; formed O3-H4
barrier 38.6 ± 0.7 kcal/mol   ΔE = 7.3 ± 0.6 kcal/mol

CCC1N[C:1](=S)[O:2][PH:3]O1>>CCC(N[CH:1]=S)O[P:3]=[O:2]
broken C1-O2, P3-H4; formed C1-H4
barrier 54.6 ± 0.6 kcal/mol   ΔE = -13.9 ± 0.6 kcal/mol

C[CH2:1][CH:2]1OPOC(=[S:4])[NH:3]1>>C/[CH:1]=[CH:2]/OPOC(=[NH:3])[SH:4]
broken C1-H5, C2-N3; formed S4-H5
barrier 56.1 ± 0.6 kcal/mol   ΔE = 23.3 ± 0.6 kcal/mol

CCC1N[C:1](=[S:2])O[PH:3]O1>>CC[C@@H]1N[C@:1]2([SH:2])O[P:3]2O1
broken P3-H4; formed C1-P3, S2-H4
barrier 60.5 ± 0.6 kcal/mol   ΔE = 13.1 ± 0.6 kcal/mol

C[CH2:1][CH:2]1OPOC(=S)[NH:3]1>>C[CH3:1].S=C1OPO[CH:2]=[N:3]1
broken C1-C2, N3-H4; formed C1-H4
barrier 100.7 ± 0.6 kcal/mol   ΔE = 32.0 ± 0.6 kcal/mol